Calculated reactions, lowest barriers found (electronic energies, gas phase; products apart; machine-learned potential, ±3 kJ/mol)

From COCCN(C#[O+])[B-](F)(F)F
  COCCN(B(F)F)C(=O)F   Ea = 104 kJ/mol; ΔE +25 kJ/mol
  C=COC.F.O=C=NB(F)F   Ea = 240 kJ/mol; ΔE +139 kJ/mol
  COC1=[N+]([B-](F)(F)F)CCO1   Ea = 246 kJ/mol; ΔE -51 kJ/mol
  C[N+]1([B-](F)(F)F)CCOC1=O   Ea = 290 kJ/mol; ΔE -100 kJ/mol